Isomers by computed energy, eV (gas phase, no zero-point energy; best shapes found)

isomer,energy
CC(C)/C=C\C=C\C(=O)O,0.00
CC(C)C1=CC(C(=O)O)C1,0.46 ± 0.02
CC(C)[C@@H]1[C@H]2[C@H](C(=O)O)[C@@H]12,1.24 ± 0.02
CC(C)C1C=C1C=C(O)O,2.23 ± 0.02

isomer,energy
COC(=O)C(C)N(C)S,0.00
CC(C(=O)CO)N(C)S,0.43 ± 0.03
C[C@H]([C@H](O)C=O)N(C)S,0.60 ± 0.03
C[C@@H](N(C)S)[C@@]1(O)CO1,1.26 ± 0.03

isomer,energy
CO/C=C/C=C\CCl,0.00
CO[C@@H]1C=C[C@@H]1CCl,0.58 ± 0.02
C=C[C@@H]1[C@H](Cl)[C@@H]1OC,0.76 ± 0.02
CO[C@H]1[C@H]2[C@@H](CCl)[C@@H]12,1.24 ± 0.02

isomer,energy
C=C/C=C\N,0.00
NC=C1CC1,0.90 ± 0.02
N[C@@H]1[C@H]2C[C@@H]12,1.37 ± 0.02
[NH3+][C@@H]1[C-]2C[C@H]21,4.20 ± 0.02

isomer,energy
COC1(O)CCC(=O)C1,0.00
COC(=O)C[C@@H]1O[C@@H]1C,0.71 ± 0.02
CO[C@@]1(O)C[C@@H]2O[C@@H]2C1,1.08 ± 0.02

isomer,energy
CC#CC(NC)C(C)C,0.00
C/C=C1\C(C(C)C)N1C,0.24 ± 0.03
CC1=[C-]C(C(C)C)[NH+]1C,2.39 ± 0.03

isomer,energy
C=C/C=C\c1ccc(Cl)cc1,0.00
Clc1ccc([C@@H]2[C@@H]3C[C@@H]32)cc1,1.20 ± 0.03
ClC1=CC/C(=C\C2C=C2)C=C1,2.80 ± 0.03

isomer,energy
C=N/C(O)=C(/CC)C(=C)N,0.00
C=C1NN(C)C(O)=C1CC,0.32 ± 0.03
CCC1(/C(O)=N/C)CC1=N,0.54 ± 0.03
C=C(/N=N/C)/C(=C/O)CC,1.01 ± 0.03

isomer,energy
CC(=O)N[C@@H]1[C@@H]2[C@H]1[C@@H]2S(C)(=O)=O,0.00
C=S(=O)(O)C1C2C(NC(C)=O)C21,2.03 ± 0.04
CC(=O)NC1C2C(=S(C)(=O)O)C12,2.05 ± 0.04

isomer,energy
C=C1C(=O)NCC1Cl,0.00
O=C1NC[C@@H]2C[C@]12Cl,0.38 ± 0.02
O=C=NC[C@@H]1C[C@H]1Cl,0.87 ± 0.02
OC1=NC[C@@H]2C[C@]12Cl,0.89 ± 0.02
O[C@]12NC[C@@H]3[C@H]1[C@@]32Cl,2.60 ± 0.02